Computed reactant, transition state and product (electronic energies, gas phase; machine-learned potential, ±2 kJ/mol)

CCC(C=O)ONC → CCC(=O)C=O.CN (loss of methylamine)

Reactant (Å):
C -1.246 -0.816 1.862
C -1.359 0.475 1.062
C -0.537 0.436 -0.215
C -0.745 1.704 -1.013
O -1.706 1.892 -1.716
O 0.823 0.312 0.158
N 1.596 0.203 -1.051
C 2.053 -1.176 -1.152
H -0.213 -1.006 2.143
H -1.845 -0.762 2.769
H -1.600 -1.663 1.274
H -2.395 0.661 0.776
H -1.029 1.325 1.662
H -0.843 -0.412 -0.835
H 0.032 2.477 -0.871
H 2.395 0.796 -0.852
H 2.553 -1.522 -0.244
H 2.739 -1.236 -1.995
H 1.200 -1.817 -1.356

Transition state (Å), 227 kJ/mol above it:
C -1.256 -1.163 1.186
C -1.438 0.321 0.896
C -0.533 0.870 -0.166
C -0.850 2.135 -0.770
O -1.975 2.576 -0.966
O 0.895 0.794 0.189
N 1.382 0.001 -0.888
C 2.069 -1.205 -0.423
H -0.266 -1.360 1.598
H -1.985 -1.513 1.917
H -1.377 -1.753 0.277
H -2.450 0.522 0.542
H -1.324 0.887 1.828
H 0.279 -0.051 -1.267
H 0.040 2.696 -1.135
H 1.979 0.592 -1.465
H 2.868 -0.927 0.259
H 2.474 -1.723 -1.289
H 1.341 -1.828 0.085

Product (Å), at -129 kJ/mol:
C -1.402 -0.891 1.011
C -1.394 0.601 1.349
C -0.346 1.326 0.557
C -0.683 1.679 -0.888
O -1.771 1.493 -1.371
O 0.731 1.670 0.991
N 1.196 -0.409 -1.407
C 1.970 -1.130 -0.396
H -0.457 -1.351 1.294
H -2.201 -1.391 1.552
H -1.557 -1.046 -0.055
H -2.366 1.032 1.108
H -1.180 0.757 2.404
H 0.962 -1.024 -2.175
H 0.138 2.177 -1.425
H 1.763 0.332 -1.800
H 2.140 -0.471 0.453
H 2.937 -1.498 -0.748
H 1.391 -1.983 -0.047

Changing bonds at start, saddle and product (Å; atoms numbered as listed): C3–H14 1.09, 1.65, 3.83; O6–N7 1.44, 1.42, 3.21; N7–H14 2.53, 1.17, 1.01


C=C(C)C(CO)CCO → C=O.CC(C)=CCCO (loss of formaldehyde)

Reactant (Å):
C 0.367 -0.764 1.028
C 0.103 0.362 0.022
C 0.973 0.236 -1.233
O 0.802 1.336 -2.109
C 1.614 -0.590 1.867
O 2.763 -0.764 1.046
C -1.351 0.417 -0.384
C -2.006 -0.865 -0.811
C -2.014 1.578 -0.405
H 0.422 -1.730 0.518
H -0.477 -0.818 1.719
H 0.354 1.317 0.492
H 2.021 0.214 -0.957
H 0.740 -0.707 -1.742
H -0.143 1.496 -2.190
H 1.617 0.407 2.320
H 1.611 -1.329 2.673
H 3.544 -0.650 1.588
H -2.065 -1.569 0.019
H -1.438 -1.355 -1.604
H -3.014 -0.682 -1.176
H -1.538 2.498 -0.091
H -3.047 1.632 -0.722

Transition state (Å), 180 kJ/mol above it:
C 0.375 -0.887 1.061
C -0.037 0.362 0.313
C 0.926 0.394 -1.361
O 0.511 1.311 -2.164
C 1.691 -0.778 1.801
O 2.753 -0.771 0.855
C -1.309 0.459 -0.260
C -2.055 -0.793 -0.605
C -1.663 1.687 -0.874
H 0.429 -1.743 0.384
H -0.392 -1.125 1.804
H 0.361 1.289 0.715
H 1.877 0.558 -0.855
H 0.758 -0.655 -1.643
H -0.755 1.619 -1.741
H 1.706 0.138 2.400
H 1.794 -1.628 2.479
H 3.585 -0.735 1.328
H -2.303 -1.357 0.294
H -1.438 -1.443 -1.230
H -2.974 -0.571 -1.142
H -1.370 2.593 -0.355
H -2.638 1.742 -1.344

Product (Å), at 54 kJ/mol:
C -0.097 -0.869 1.538
C -0.415 0.386 0.781
C 1.512 0.056 -1.844
O 1.050 0.350 -2.921
C 1.286 -0.835 2.150
O 2.242 -0.780 1.095
C -1.119 0.500 -0.352
C -1.723 -0.651 -1.100
C -1.357 1.841 -0.980
H -0.175 -1.750 0.900
H -0.813 -1.002 2.355
H -0.038 1.303 1.227
H 2.053 0.783 -1.223
H 1.421 -0.955 -1.424
H -0.926 1.868 -1.984
H 1.384 0.043 2.796
H 1.444 -1.728 2.762
H 3.117 -0.762 1.484
H -1.513 -1.615 -0.647
H -1.352 -0.658 -2.127
H -2.807 -0.532 -1.152
H -0.915 2.643 -0.392
H -2.426 2.035 -1.084

Changing bonds at start, saddle and product (Å; atoms numbered as listed): C2–C3 1.53, 1.93, 3.27; O4–H15 0.96, 1.37, 2.66; C9–H15 2.59, 1.26, 1.09


C/C(Cl)=C/SS → CC1(Cl)CS1=S

Reactant (Å):
C 1.706 -0.190 0.860
C 0.697 0.417 -0.055
Cl 1.114 1.983 -0.676
C -0.455 -0.143 -0.421
S -1.591 0.616 -1.524
S -3.148 -0.708 -1.475
H 1.882 0.459 1.717
H 2.657 -0.323 0.345
H 1.357 -1.158 1.213
H -0.732 -1.122 -0.053
H -3.812 -0.190 -0.432

Transition state (Å), 234 kJ/mol above it:
C 1.080 0.016 1.180
C 0.444 0.420 -0.100
Cl 0.583 2.051 -0.536
C -0.426 -0.451 -0.819
S -1.212 0.009 -2.354
S -3.006 -0.092 -1.325
H 0.700 0.627 2.001
H 2.159 0.163 1.134
H 0.876 -1.032 1.391
H -0.079 -1.483 -0.866
H -1.443 -0.585 -0.206

Product (Å), at 69 kJ/mol:
C 1.469 -0.077 0.085
C 0.028 0.337 0.047
Cl -0.260 2.017 0.330
C -1.026 -0.618 0.453
S -0.961 -0.418 -1.381
S -2.388 0.746 -1.995
H 1.850 0.011 1.102
H 2.062 0.556 -0.571
H 1.567 -1.112 -0.237
H -0.719 -1.590 0.817
H -1.946 -0.212 0.850

Bond lengths, start to saddle to product (Å; atoms in order): S6–H11 1.34, 1.98, 3.03; C2–S5 2.73, 2.83, 1.89; C4–H11 3.36, 1.19, 1.08